Addition: 8 computed examples (gas phase, no zero-point energy; relative to the pair in contact; from a machine-learned potential)

barrier, reaction energy in kJ/mol
N.[NH2+]=CC1CCC1 → NC([NH3+])C1CCC1: 2 ± 2, -22 ± 2
C=[N+]([O-])[O-].C[Si](C)(C)C1=CC(=O)OC1=O → C[Si](C)(C)C1=C([O-])OC(=O)C1C[N+](=O)[O-]: 5 ± 4, -82 ± 4
C=[N+]([O-])[O-].O=C1C=C(Br)C(=O)N1 → O=C1NC([O-])=C(Br)C1C[N+](=O)[O-]: 10 ± 4, -96 ± 4
C=[N+]([O-])[O-].C[Si](C)(C)C1=CC(=O)OC1=O → C=[N+]([O-])OC1C(=O)OC([O-])=C1[Si](C)(C)C: 28 ± 4, 24 ± 4
C=[N+]([O-])[O-].O=C1C=C(Br)C(=O)N1 → C=[N+]([O-])OC1C(=O)NC([O-])=C1Br: 30 ± 4, 20 ± 4
CO.[O-][N+]([O-])=C=CCF → CO/C(=C\CF)N([O-])O: 131 ± 3, 6 ± 3
C=[N+]([O-])[O-].NC1=CCC1 → [NH2+]=C1CCC1CN([O-])[O-]: 147 ± 3, 123 ± 9
C=[N+]([O-])[O-].NC1=CCC1 → C[N+]([O-])([O-])C1(N)C=CC1: 194 ± 3, 84 ± 3